Reactions found by calculation (electronic energies, gas phase; products apart; machine-learned potential, ±3 kJ/mol)

C/[N:1]=C(\SC#N)[CH:2](O)[PH:3][CH3:4]>>C[NH:1]/C(SC#N)=[CH:2]\O.[PH:3]=[CH2:4]
broken C2–P3, C4–H5; formed N1–H5
Ea = 196 kJ/mol   ΔE = 130 kJ/mol

C/N=C(\S[C:1]#[N:2])C(PC)[OH:3]>>C/N=C1\S[C:1](=[NH:2])[O:3]C1PC
broken O3–H4; formed C1–O3, N2–H4
Ea = 244 kJ/mol   ΔE = -44 kJ/mol

CPC(O)/[C:2](=N/[CH3:1])S[C:3]#[N:4]>>CP[C@@H](O)[C@@:2]1(N=[CH2:1])S[C:3]1=[NH:4]
broken C1–H5; formed C2–C3, N4–H5
Ea = 269 kJ/mol   ΔE = 81 kJ/mol